Loss of chloride: 10 computed examples (gas phase, electronic energies; closed-shell steps only)

(barrier; kcal/mol)
- CP(C)C(Cl)C[O-] → CP(C)C1CO1.[Cl-]: 4.9 ± 0.5
- CC(C)(C)C(Cl)C[O-] → CC(C)(C)C1CO1.[Cl-]: 7.4 ± 0.6
- CS(=O)C(Cl)C[O-] → CS(=O)C1CO1.[Cl-]: 11.6 ± 0.5
- [O-]CC(Cl)c1ccncc1 → C1=CC2=CCOC2C=N1.[Cl-]: 21.8 ± 0.7
- [O-]CC(F)Cl → O=CCF.[Cl-]: 22.1 ± 0.3
- [O-]CC(Cl)c1ccco1 → [Cl-].c1coc(C2CO2)c1: 38.5 ± 2.1
- CSC(Cl)C[O-] → COCC=S.[Cl-]: 45.2 ± 0.4
- [O-]CC(Cl)OC(F)(F)F → O/C=C/OC(F)(F)F.[Cl-]: 48.0 ± 0.6
- C=CC1=C=C(F)C(Cl)CO1 → C=Cc1cc(F)cc[o+]1.[Cl-]: 55.4 ± 2.1
- Cc1ccc(C(Cl)C[O-])cc1 → CC12C=CC(=CCO1)C=C2.[Cl-]: 60.8 ± 0.8